Computed reactions, easiest found (gas phase, electronic energies; relative to separate molecules; from a machine-learned potential, ±0.7 kcal/mol)

{
  "reactant": "C=CC=C.O/C=C/c1cccs1",
  "reactions_kcal_mol": [
    {
      "product": "O[C@H]1CC=CC[C@@H]1c1cccs1",
      "barrier": 24,
      "reaction_energy": -42,
      "type": "[4+2] cycloaddition"
    },
    {
      "product": "C=C[C@H]1C[C@H](O)C=C2SC=C[C@@H]21",
      "barrier": 25,
      "reaction_energy": -19,
      "type": "[4+2] cycloaddition"
    }
  ]
}

{
  "reactant": "C=CC=C.NC(=O)/C=C/O",
  "reactions_kcal_mol": [
    {
      "product": "NC(=O)[C@H]1CC=CC[C@@H]1O",
      "barrier": 22,
      "reaction_energy": -42,
      "type": "[4+2] cycloaddition"
    },
    {
      "product": "C=C[C@H](C)[C@H](C=O)C(N)=O",
      "barrier": 26,
      "reaction_energy": -27,
      "type": "addition"
    },
    {
      "product": "C=CCCC(C=O)C(N)=O",
      "barrier": 30,
      "reaction_energy": -26,
      "type": "addition"
    },
    {
      "product": "NC1(/C=C/O)CC=CCO1",
      "barrier": 45,
      "reaction_energy": -4,
      "type": "[4+2] cycloaddition"
    },
    {
      "product": "C=C=CCC(N)(O)/C=C/O",
      "barrier": 61,
      "reaction_energy": 19,
      "type": "addition"
    }
  ]
}

{
  "reactant": "C=CC=C.O/C=C\\c1cccs1",
  "reactions_kcal_mol": [
    {
      "product": "O[C@H]1CC=CC[C@H]1c1cccs1",
      "barrier": 28,
      "reaction_energy": -39,
      "type": "[4+2] cycloaddition"
    },
    {
      "product": "C=C[C@H]1C[C@@H]2C=CSC2=C[C@H]1O",
      "barrier": 35,
      "reaction_energy": -16,
      "type": "[4+2] cycloaddition"
    },
    {
      "product": "C=C=CCC1(/C=C\\O)CC=CS1",
      "barrier": 59,
      "reaction_energy": 15,
      "type": "addition"
    }
  ]
}

{
  "reactant": "C=CC=C.O/C=C/CCl",
  "reactions_kcal_mol": [
    {
      "product": "O[C@H]1CC=CC[C@@H]1CCl",
      "barrier": 26,
      "reaction_energy": -43,
      "type": "[4+2] cycloaddition"
    },
    {
      "product": "C=C[C@H](C)[C@@H](C=O)CCl",
      "barrier": 28,
      "reaction_energy": -28,
      "type": "addition"
    },
    {
      "product": "C=C[C@H](C)[C@H](C=O)CCl",
      "barrier": 28,
      "reaction_energy": -28,
      "type": "addition"
    },
    {
      "product": "C=C[C@H](C)[C@H](O)/C=C\\Cl",
      "barrier": 35,
      "reaction_energy": -20,
      "type": "addition"
    },
    {
      "product": "C=CCCC(O)/C=C\\Cl",
      "barrier": 39,
      "reaction_energy": -19,
      "type": "addition"
    },
    {
      "product": "C/C=C\\CO/C=C/CCl",
      "barrier": 54,
      "reaction_energy": -13,
      "type": "addition"
    }
  ]
}